[1,3] hydrogen shift: 7 computed examples (electronic energies, gas phase; closed-shell steps only; machine-learned potential, ±2 kJ/mol)

reaction energy in kJ/mol
C[C@H](/C=N/O)[C@H]1S[C@@H]1Cl>>C/C(=C/NO)[C@H]1S[C@@H]1Cl  +51
CCCNC(=O)C(=S)Br>>CCC/N=C(/O)C(=S)Br  +67
C=C(S)C1=NC1=O>>CC(=S)C1=NC1=O  +9
C=CCC(=C)NCN>>C=CC/C(C)=N\CN  -8
C=C(O)C1(C)COCCC1=C>>C=C1CCOCC1(C)C(C)=O  -48
CCCC(=O)BN>>CC/C=C(\O)BN  +21
CN1CPC(=C=O)C1>>CN1CP=C(C=O)C1  -11